Easiest reactions found, calculated (gas phase, electronic energies; relative to separate molecules; products apart, ions in contact)

**C=CC(=C)C.CC(=O)F**

| product | barrier (kcal/mol) | reaction energy (kcal/mol) | kind |
|---|---|---|---|
| CC1=CCC(C)(F)OC1 | 35.0 ± 0.6 | -16.0 ± 0.6 | [4+2] cycloaddition |
| C=CC(=C)CC(C)(O)F | 35.6 ± 0.6 | -5.5 ± 0.6 | addition |
| C=C(F)OC(C)C(=C)C | 44.5 ± 0.6 | 10.2 ± 0.6 | addition |
| C/C=C(/C)CCC(=O)F | 54.0 ± 0.6 | -20.1 ± 0.6 | addition |
| C=C[C@@]1(C)CO[C@]1(C)F | 65.5 ± 0.6 | 7.2 ± 0.6 | [2+2] cycloaddition |

**OCC(O)Cl**

| product | barrier (kcal/mol) | reaction energy (kcal/mol) | kind |
|---|---|---|---|
| Cl.O=CCO | 37.4 ± 0.3 | 11.2 ± 0.3 | loss of hydrogen chloride |
| Cl.O/C=C\O | 49.6 ± 0.3 | 18.2 ± 0.3 | loss of hydrogen chloride |
| Cl.O/C=C/O | 53.9 ± 0.3 | 23.1 ± 0.4 | loss of hydrogen chloride |
| OC(O)CCl | 59.7 ± 0.4 | -4.8 ± 0.3 |  |
| C=C(O)Cl.O | 80.0 ± 0.3 | 13.4 ± 0.3 | loss of water |
| O.O/C=C/Cl | 83.2 ± 0.3 | 17.1 ± 0.4 | loss of water |
| O=CC(O)Cl.[H][H] | 96.9 ± 0.3 | 27.4 ± 0.3 | loss of hydrogen |
| CO.O=CCl | 99.0 ± 0.3 | 15.6 ± 0.4 | loss of methanol |
| C=O.OCCl | 107.2 ± 0.4 | 23.4 ± 0.3 | loss of formaldehyde |

**NN.O=C(O)CC(=O)F**

| product | barrier (kcal/mol) | reaction energy (kcal/mol) | kind |
|---|---|---|---|
| F.NNC(=O)CC(=O)O | 18.1 ± 0.6 | -16.4 ± 0.6 |  |
| NNC(O)(F)CC(=O)O | 23.4 ± 0.6 | -13.9 ± 0.6 | addition |
| NNC(=O)CC(=O)F.O | 31.5 ± 0.6 | -7.0 ± 0.6 |  |
| NNC(O)(O)CC(=O)F | 32.1 ± 0.6 | -7.2 ± 0.6 | addition |
| C=C([O-])O.N=[NH2+].O=CF | 79.0 ± 2.1 | 64.4 ± 2.1 |  |

**NC(N)=CCC(F)(Cl)N=O**

| product | barrier (kcal/mol) | reaction energy (kcal/mol) | kind |
|---|---|---|---|
| C=CC(N)(N)O/N=C(/F)Cl | 27.8 ± 0.7 | -2.2 ± 0.7 | [3,3] sigmatropic shift |

**C#CC1(O)CSC=N1**

| product | barrier (kcal/mol) | reaction energy (kcal/mol) | kind |
|---|---|---|---|
| C#CC(=O)CSC=N | 47.4 ± 0.6 | 8.6 ± 0.6 |  |
| C#Cc1cscn1.O | 60.9 ± 0.6 | -5.4 ± 0.6 | loss of water |
| C#C.O=C1CSC=N1 | 69.7 ± 0.6 | 6.4 ± 0.6 | loss of acetylene |
| C#C/C(CO)=N/C=S | 71.1 ± 0.6 | 19.7 ± 0.6 |  |
| C#CC/C(O)=N\C=S | 72.1 ± 0.6 | 5.2 ± 0.6 |  |
| C=C1OC12CSC=N2 | 76.2 ± 0.6 | 2.1 ± 0.6 |  |

**OC(Cl)c1ccco1**

| product | barrier (kcal/mol) | reaction energy (kcal/mol) | kind |
|---|---|---|---|
| Cl.O=Cc1ccco1 | 32.4 ± 0.6 | 6.6 ± 0.6 | loss of hydrogen chloride |
| O=CC1(Cl)CC=CO1 | 63.2 ± 0.6 | 9.4 ± 0.6 |  |
| O=C[C@@H]1OC=C[C@@H]1Cl | 74.3 ± 0.6 | 11.9 ± 0.6 |  |
| Cl[C@@H]1O[C@@]12C=CCO2 | 77.3 ± 0.6 | 28.4 ± 0.6 |  |
| O=C/C=C\C=C(\O)Cl | 85.0 ± 0.6 | 13.2 ± 0.6 |  |
| C=C=CC(=O)C(O)Cl | 87.0 ± 0.6 | 24.6 ± 0.6 |  |
| O=CCl.[c-]1ccc[oH+]1 | 87.9 ± 0.6 | 97.2 ± 0.6 |  |

**NN.O=C(F)CCl**

| product | barrier (kcal/mol) | reaction energy (kcal/mol) | kind |
|---|---|---|---|
| F.NNC(=O)CCl | 17.3 ± 0.5 | -16.7 ± 0.5 |  |
| NNC(O)(F)CCl | 28.4 ± 0.5 | -13.7 ± 0.5 | addition |

**F.O=C(F)CCCl**

| product | barrier (kcal/mol) | reaction energy (kcal/mol) | kind |
|---|---|---|---|
| OC(F)(F)CCCl | 39.3 ± 0.5 | -4.5 ± 0.5 | addition |